Isomers, calculated energies in kcal/mol (gas phase, no zero-point energy; best shapes found; machine-learned potential)

O=C1C=PC1 < C=PC=C=O < OC1=CP=C1 < C1=P[C@@H]2O[C@H]12 < OC12C#P1C2
0, 5 ± 1, 37 ± 2, 44 ± 1, 48 ± 1

CCSC1CCC(=O)S1 < C[C@@H]1S[C@@H]2CC[C@@]1(O)S2 < CCSC(=S)CCC=O < CCS/C=C/CC(=O)S ≈ CCSC1CC=C(O)S1 < CCS/C=C/CC(O)=S
0, 6 ± 1, 18 ± 1, 21 ± 1, 21 ± 1, 23 ± 1

CC(Cl)(CO)B1CCN1 < CC(Cl)(CO)[BH-]1C=[NH+]C1 < C[C@@](Cl)(B[C@@H]1CN1)CO < C=[NH+]/C=[BH-]/C(C)(Cl)CO
0, 40 ± 1, 46 ± 1, 49 ± 1

C=NC(=O)[SiH2]O < CN1O[SiH2]C1=O < CNO[SiH]=C=O
0, 42 ± 1, 60 ± 1

CN1CC=C/C(=N\S)O1 < C=NC/C=C\C(O)N=S < CN1CC=CC(N=S)O1 < CN1C[C@@H]1[C@@H]1O[C@H]1N=S < CN1C=C[C@@H]2[C@H](O1)N2S < C=CCC(N=S)ON=C < C[NH+]1CC=C/C(=N/[S-])O1
0, 3 ± 2, 25 ± 2, 27 ± 2, 28 ± 2, 30 ± 2, 35 ± 2

CN=C=C/C=[NH+]/[O-] < C/N=C1/CC1N=O ≈ C/N=C1/C/C1=N/O < C=C(C=[N+]=O)[N-]C < C=N[C@@]12C[C@@H]1N2O
0, 18 ± 1, 18 ± 1, 27 ± 2, 33 ± 1